[4+2] cycloaddition, calculated reaction energy (electronic energies, gas phase; relative to separate molecules; closed-shell steps only; from a machine-learned potential)

reaction energy in eV
C#C.Nc1ccccc1 | NC12C=CC(C=C1)C=C2 | -0.07 ± 0.03
C#Cc1ccc(C#N)cc1.CC(=O)O | C[C@@]1(O)OC=C=C2C=CC(C#N)=C[C@H]21 | 1.88 ± 0.04
C#CC.C=CC(=C)OC | COC1=CCC(C)=CC1 | -2.54 ± 0.02
C#Cc1ccc(C#N)cc1.C=CC(=C)C | CC1=CCC=C(c2ccc(C#N)cc2)C1 | -2.60 ± 0.05
C#CP(C)C.c1c[nH]cn1 | CP(C)C1=C[C@@H]2C=N[C@H]1N2 | -0.22 ± 0.03
C#C[SiH3].c1ccncc1 | [SiH3]C1=C[C@@H]2C=C[C@H]1C=N2 | -0.35 ± 0.03
C#CCl.Oc1ccccc1 | O[C@]12C=C[C@H](C=C1)C(Cl)=C2 | -0.43 ± 0.03
C#CS(C)=O.C=CN(C)C | CN(C)C1C=[C-][S+](C)OC1 | -0.30 ± 0.03
C#CC(N)=O.C=CC(=C)OC | C#CC1(N)CC(OC)=CCO1 | -0.43 ± 0.03
C#CC=C.c1cc[nH]c1 | C=CC1=C[C@@H]2C=C[C@H]1N2 | -0.33 ± 0.03
C#C[SiH3].Oc1ccccc1 | O[C@]12C=C[C@H](C=C1)C([SiH3])=C2 | 0.12 ± 0.03
C#Cc1ccc(Cl)cc1.C=CC(=C)OC | COC1=CCC=C(c2ccc(Cl)cc2)C1 | -2.57 ± 0.05
C#CCC(=O)O.C=CC(=C)C | CC1=CCC=C(CC(=O)O)C1 | -2.68 ± 0.02
C#Cc1ccncc1.c1ccncc1 | C1=C[C@@H]2C=CN=C[C@@H]2[C@@H]2C=NC=CC=12 | 1.76 ± 0.04
C#Cc1cccs1.C1=CCC=C1 | C1=C[C@@H]2C[C@H]1C=C2c1cccs1 | -1.52 ± 0.04
C#CC(C)=O.C=CC=C | C#CC1(C)CC=CCO1 | -0.98 ± 0.02
C#CC=C.C=CC(=C)C | C=CC1=CCC(C)=CC1 | -2.68 ± 0.02
C#Cc1ccncc1.C=CO | O[C@@H]1C=C=C2C=CN=C[C@@H]2C1 | 0.45 ± 0.03
C#Cc1ccc(OC)cc1.C=CC=C | C#C[C@]12C=C[C@](OC)(C=C1)[C@@H](C=C)C2 | 0.45 ± 0.02
C#CC#N.c1ccncc1 | C1=C=N[C@@H]2N=CC=C[C@@H]2C=1 | 2.41 ± 0.03
C#CC=C.O=CO | OC1CC=C=CO1 | 0.67 ± 0.01
C#Cc1ccncc1.C=CC(=C)OC | C#CC1=CC=N[C@@H]2CC(OC)=CC[C@H]12 | -0.42 ± 0.04
C#Cc1ccco1.c1c[nH]cn1 | C1=C[C@@H]2N=CN[C@@H]2[C@H]2C=COC=12 | 0.67 ± 0.04
C#CCC(=O)O.C=CC(=C)C | C#CCC1(O)CC(C)=CCO1 | -0.49 ± 0.02
C#CSC.Oc1ccccc1 | CSC1=C[C@]2(O)C=C[C@H]1C=C2 | -0.16 ± 0.03